Calculated reaction path (gas phase, electronic energies; machine-learned potential, ±3 kJ/mol)

C=C(N)/C(=C/N)C[SiH3] → C/C(N)=C(\C=[NH2+])C[SiH2-] ([1,5] hydrogen shift)

20
reactant, positions in Å
C -2.08 -1.14 -0.57
C -0.97 -0.59 -1.09
N -0.55 -0.85 -2.40
C -0.14 0.37 -0.34
C -0.72 1.46 0.19
N -0.06 2.46 0.90
C 1.33 0.10 -0.16
Si 1.63 -0.77 1.48
H -2.71 -1.80 -1.16
H -2.35 -0.94 0.45
H -0.76 -1.77 -2.75
H 0.39 -0.57 -2.62
H -1.77 1.65 -0.01
H -0.67 3.05 1.45
H 0.73 2.14 1.45
H 1.92 1.02 -0.21
H 1.70 -0.56 -0.95
H 3.06 -1.14 1.63
H 1.27 0.14 2.59
H 0.80 -1.98 1.57

20
transition state, 225 kJ/mol above the reactant
C -1.62 -1.30 -0.22
C -0.80 -0.49 -1.10
N -0.34 -1.04 -2.23
C -0.07 0.58 -0.48
C -0.71 1.54 0.23
N -0.06 2.42 1.06
C 1.39 0.24 -0.21
Si 1.36 -0.91 1.37
H -2.12 -2.15 -0.68
H -2.28 -0.71 0.41
H -0.67 -1.93 -2.55
H 0.41 -0.59 -2.74
H -1.76 1.72 0.09
H -0.65 2.95 1.67
H 0.76 2.05 1.53
H 1.95 1.16 -0.03
H 1.85 -0.28 -1.04
H 2.73 -1.51 1.38
H 1.46 0.13 2.45
H -0.79 -1.64 0.53

20
product, 138 kJ/mol relative to the reactant
C -2.26 -0.86 -0.78
C -0.77 -0.72 -0.77
N -0.06 -1.75 -1.21
C -0.06 0.41 -0.30
C -0.70 1.22 0.60
N -0.03 2.10 1.35
C 1.41 0.51 -0.52
Si 2.34 -0.74 0.72
H -2.57 -1.39 -1.68
H -2.76 0.10 -0.77
H -0.54 -2.60 -1.46
H 0.91 -1.83 -0.86
H -1.77 1.17 0.76
H -0.50 2.55 2.11
H 0.96 1.94 1.47
H 1.73 1.55 -0.42
H 1.65 0.20 -1.54
H 3.72 -0.15 0.64
H 1.89 -0.03 2.00
H -2.58 -1.43 0.08

Changing bonds at start, saddle and product (Å; atoms numbered as listed): Si8-H20 1.47, 2.42, 5.01; C1-H20 3.68, 1.17, 1.09


CC[C@@]1(CF)N[C@@H]1N → CCC(N)(C=N)CF

19
reactant, positions in Å
C -0.41 2.01 0.92
C 0.64 0.91 0.88
C 0.25 -0.35 0.14
C 1.38 -1.34 0.03
F 2.43 -0.80 -0.69
N -1.02 -1.04 0.43
C -0.83 -0.35 -0.87
N -0.77 -1.10 -2.08
H -0.57 2.44 -0.07
H -0.08 2.82 1.58
H -1.37 1.66 1.30
H 0.90 0.61 1.90
H 1.55 1.29 0.43
H 1.06 -2.26 -0.45
H 1.75 -1.58 1.03
H -1.60 -0.46 1.04
H -1.36 0.58 -1.00
H -0.26 -1.96 -1.96
H -1.71 -1.35 -2.38

19
transition state, 186 kJ/mol above the reactant
C -0.75 1.81 1.02
C 0.47 0.92 0.84
C 0.18 -0.38 0.08
C 1.48 -1.18 -0.05
F 2.48 -0.48 -0.73
N -0.90 -1.21 0.58
C -0.40 -0.10 -1.27
N -0.86 -1.12 -1.90
H -1.14 2.18 0.07
H -0.50 2.69 1.62
H -1.56 1.27 1.51
H 0.85 0.63 1.82
H 1.27 1.47 0.34
H 1.29 -2.11 -0.59
H 1.84 -1.41 0.95
H -0.88 -1.19 1.60
H -0.46 0.88 -1.72
H -1.00 -1.90 -1.22
H -1.41 -1.04 -2.74

19
product, -62 kJ/mol relative to the reactant
C -0.95 1.59 0.92
C 0.37 0.84 0.77
C 0.26 -0.47 -0.02
C 1.64 -1.12 -0.12
F 2.56 -0.26 -0.72
N -0.59 -1.46 0.62
C -0.23 -0.17 -1.41
N -1.34 -0.62 -1.83
H -1.32 1.93 -0.05
H -0.82 2.47 1.55
H -1.72 0.97 1.36
H 0.77 0.60 1.76
H 1.11 1.48 0.29
H 1.58 -2.03 -0.71
H 2.00 -1.36 0.88
H -0.81 -1.20 1.57
H 0.45 0.43 -2.02
H -1.45 -1.56 0.10
H -1.51 -0.33 -2.79

Bond lengths, start to saddle to product (Å; atoms in order): N6-C7 1.48, 2.21, 2.44; N8-H18 1.01, 1.04, 2.15; N6-H18 2.68, 1.93, 1.01


Nc1nc(=O)[nH]cc1F → Nc1nc(O)ncc1F ([1,3] hydrogen shift)

13
reactant, positions in Å
N 2.09 0.92 0.21
C 0.92 0.27 0.06
N 0.93 -1.01 -0.18
C -0.25 -1.70 -0.33
O -0.33 -2.89 -0.56
N -1.44 -0.96 -0.21
C -1.47 0.38 0.04
C -0.30 1.02 0.19
F -0.23 2.34 0.44
H 2.94 0.40 0.11
H 2.11 1.91 0.39
H -2.29 -1.48 -0.33
H -2.42 0.87 0.12

13
transition state, 154 kJ/mol above the reactant
N 2.08 0.93 0.21
C 0.90 0.31 0.07
N 0.91 -1.00 -0.18
C -0.30 -1.55 -0.31
O -0.62 -2.77 -0.54
N -1.48 -0.89 -0.20
C -1.50 0.43 0.05
C -0.30 1.05 0.19
F -0.21 2.37 0.44
H 2.92 0.40 0.11
H 2.12 1.92 0.39
H -1.81 -2.09 -0.43
H -2.44 0.95 0.14

13
product, -10 kJ/mol relative to the reactant
N 2.09 0.91 0.21
C 0.86 0.37 0.08
N 0.76 -0.93 -0.17
C -0.48 -1.41 -0.28
O -0.55 -2.72 -0.53
N -1.63 -0.75 -0.18
C -1.51 0.56 0.08
C -0.29 1.16 0.21
F -0.16 2.47 0.47
H 2.89 0.32 0.09
H 2.20 1.89 0.38
H -1.49 -2.93 -0.59
H -2.42 1.14 0.17

Bond lengths, start to saddle to product (Å; atoms in order): N6-H12 1.01, 1.27, 2.22; O5-H12 2.43, 1.37, 0.96